Computed reactions, easiest found (gas phase, no zero-point energy; relative to the pair in contact; products in contact)

From FC1C=CCC1.[F-]
→ C1=CCC=C1.F.[F-]: barrier 13.3 ± 0.5 kcal/mol, reaction energy +2.1 ± 0.5 kcal/mol  (loss of hydrogen fluoride)
→ C=C[CH-]C(=C)F.F: barrier 49.9 ± 0.5 kcal/mol, reaction energy +11.9 ± 0.5 kcal/mol
→ C=C[CH-]/C=C\F.F: barrier 50.3 ± 0.6 kcal/mol, reaction energy +24.4 ± 0.5 kcal/mol
→ C=CC(F)C=C.[F-]: barrier 56.0 ± 0.5 kcal/mol, reaction energy +18.9 ± 0.5 kcal/mol
→ C=C=[C-]C=C.F.F: barrier 65.6 ± 0.5 kcal/mol, reaction energy +26.6 ± 0.5 kcal/mol  (loss of hydrogen fluoride)

From FC(F)(F)c1ccc(C2C=CCC2)cc1.[OH3+]
→ F.F[C+](F)c1ccc(C2C=CCC2)cc1.O: barrier 6.3 ± 1.1 kcal/mol, reaction energy -5.0 ± 1.1 kcal/mol  (loss of hydrogen fluoride)

From ClC1C=CCC1.[OH3+]
→ C1=CCC[CH+]1.Cl.O: barrier 1.1 ± 0.5 kcal/mol, reaction energy -3.4 ± 0.5 kcal/mol  (loss of hydrogen chloride)